Lowest calculated barriers found (gas phase, electronic energies; relative to separate molecules; products apart, ions in contact; closed-shell steps only; machine-learned potential)

CC#CC[OH+][B-](F)(F)F
* CC#CCOB(F)F.F, Ea = 126 ± 3 kJ/mol, energy change +107 ± 3 kJ/mol  (loss of hydrogen fluoride)
* CC#CCF.OB(F)F, Ea = 210 ± 3 kJ/mol, energy change +103 ± 3 kJ/mol
* C=C=C(C)[OH+][B-](F)(F)F, Ea = 224 ± 3 kJ/mol, energy change +6 ± 3 kJ/mol  ([1,3] shift of a group)

* * *

CCC(C)C#CC1OO1
* CCC(C)C#CC(=O)O, Ea = 125 ± 9 kJ/mol, energy change -382 ± 2 kJ/mol
* CCC(C)C1=C=COO1, Ea = 283 ± 2 kJ/mol, energy change -5 ± 2 kJ/mol  ([1,3] shift of a group)
* CCC(C)=C=C=COO, Ea = 296 ± 2 kJ/mol, energy change +23 ± 2 kJ/mol

* * *

C1COON1
* C=O.C=[NH+][O-], Ea = 11 ± 2 kJ/mol, energy change -79 ± 2 kJ/mol  (retro-[3+2] cycloaddition)
* CC=O.N=O, Ea = 192 ± 2 kJ/mol, energy change -91 ± 1 kJ/mol  (loss of acetaldehyde)

* * *

C=CC(C)(O)N(C)C
* C=CC(C)=O.CNC, Ea = 149 ± 2 kJ/mol, energy change +33 ± 2 kJ/mol  (loss of dimethylamine)
* C/C(=C/CO)N(C)C, Ea = 231 ± 3 kJ/mol, energy change +19 ± 2 kJ/mol  ([1,3] shift of a group)
* C[C@H]1O[C@]1(C)N(C)C, Ea = 293 ± 2 kJ/mol, energy change +32 ± 2 kJ/mol
* C.C=CC(=O)N(C)C, Ea = 308 ± 2 kJ/mol, energy change -29 ± 2 kJ/mol  (loss of methane)

* * *

CN1C[C@H]2CS[C@@H]1C2
* CN1[C]CC(CS)C1, Ea = 214 ± 2 kJ/mol, energy change +159 ± 2 kJ/mol
* C=NCC1C[CH-][SH+]C1, Ea = 328 ± 2 kJ/mol, energy change +287 ± 2 kJ/mol
* CSCC1CC=NC1, Ea = 357 ± 3 kJ/mol, energy change +18 ± 2 kJ/mol

* * *

C/C=C\[C@H](C)[C@H](O)CN
* CC[C@@H]1NC[C@@H](O)[C@H]1C, Ea = 262 ± 3 kJ/mol, energy change -41 ± 3 kJ/mol
* C[C@H]1C[C@H](C)[C@@H](CN)O1, Ea = 326 ± 3 kJ/mol, energy change -47 ± 3 kJ/mol

* * *

C=C=C(S)/C(C)=C/OC
* C=CC(=S)/C(C)=C/OC, Ea = 171 ± 3 kJ/mol, energy change -76 ± 3 kJ/mol  ([1,3] hydrogen shift)
* C=C1S/C1=C(/C)COC, Ea = 185 ± 3 kJ/mol, energy change +11 ± 3 kJ/mol
* C#C/C(S)=C(/C)COC, Ea = 204 ± 3 kJ/mol, energy change +15 ± 3 kJ/mol  ([1,5] hydrogen shift)
* CO/C=C(\C)C1=C(C)S1, Ea = 219 ± 3 kJ/mol, energy change +21 ± 3 kJ/mol
* C=C1C(=S)[C@H](C)[C@@H]1OC, Ea = 221 ± 3 kJ/mol, energy change -39 ± 3 kJ/mol

* * *

C=CC(/C=C\F)(/C=C/O)CC
* C/C=C(/C=C\F)\C=C\O.C=C, Ea = 226 ± 3 kJ/mol, energy change +70 ± 3 kJ/mol  (loss of ethylene)

* * *

CC1COC=C=C1O
* CC1COC=CC1=O, Ea = 90 ± 1 kJ/mol, energy change -211 ± 1 kJ/mol  ([1,3] hydrogen shift)
* C#C/C(O)=C\C.C=O, Ea = 178 ± 2 kJ/mol, energy change +56 ± 1 kJ/mol  (retro-[4+2] cycloaddition)
* C#C[C@H](O)[C@@H](C)C=O, Ea = 226 ± 1 kJ/mol, energy change -45 ± 1 kJ/mol
* C#CC(=O)C(C)CO, Ea = 228 ± 2 kJ/mol, energy change -63 ± 1 kJ/mol
* C#C[C@H](O)[C@H](C)C=O, Ea = 230 ± 2 kJ/mol, energy change -44 ± 1 kJ/mol
* CCCOC=C=C=O, Ea = 324 ± 1 kJ/mol, energy change -69 ± 1 kJ/mol

* * *

C[SiH2]C1=C2CC21
* C=C1C=C1[SiH2]C, Ea = 150 ± 2 kJ/mol, energy change -93 ± 2 kJ/mol  (ring opening)
* C[SiH2]C1=CC=C1, Ea = 228 ± 2 kJ/mol, energy change -43 ± 2 kJ/mol

* * *

FC(F)N1CO1.SC1=NSS1
* FC(F)[NH+]1CO1.S=C=NS[S-], Ea = 118 ± 3 kJ/mol, energy change +49 ± 3 kJ/mol

* * *

C/C=C\C(N)OCN
* CC/C=C/N.NC=O, Ea = 176 ± 2 kJ/mol, energy change -39 ± 2 kJ/mol
* C/C=C\C=N.NCO, Ea = 204 ± 2 kJ/mol, energy change +51 ± 2 kJ/mol
* C=O.CC(N)/C=C\N, Ea = 221 ± 2 kJ/mol, energy change +55 ± 2 kJ/mol  (loss of formaldehyde)
* CC[C@H]1N[C@H]1OCN, Ea = 336 ± 2 kJ/mol, energy change +55 ± 2 kJ/mol
* CC[C@H]1NCO[C@H]1N, Ea = 366 ± 2 kJ/mol, energy change -56 ± 2 kJ/mol